Calculated reactions, lowest barriers found (gas phase, no zero-point energy; reactants and products apart; closed-shell steps only)

reaction, barrier, reaction energy (kcal/mol)
O=C/C=C/C(O)CF>>C=C(O)/C=C/C=O.F  63.6 ± 0.6  3.3 ± 0.6
O=C/C=C/C(O)CF>>O/C=C\[C@H]1[C@@H](O)[C@@H]1F  65.3 ± 0.6  18.7 ± 0.6
O=C/C=C/C(O)CF>>O=CC[C@H]1O[C@@H]1CF  71.6 ± 0.6  13.7 ± 0.6
O=C/C=C/C(O)CF>>OC=C=CC(O)CF  73.1 ± 0.6  25.3 ± 0.6
O=C/C=C/C(O)CF>>O.O=CC=C=CCF  76.6 ± 0.6  27.3 ± 0.6
O=C/C=C/C(O)CF>>O/C=C/[C@H]1O[C@@H]1CF  78.2 ± 0.6  20.6 ± 0.6
O=C/C=C/C(O)CF>>O.O=C/C=C/C=C\F  78.7 ± 0.6  8.2 ± 0.6
O=C/C=C/C(O)CF>>O.O=C/C=C/C=C/F  78.8 ± 0.6  8.5 ± 0.6
O=C/C=C/C(O)CF>>O.O=C=C/C=C/CF  93.0 ± 0.6  11.9 ± 0.6
O=C/C=C/C(O)CF>>O/C=C/C=C(\O)CF  93.5 ± 0.6  4.1 ± 0.6
O=C/C=C/C(O)CF>>CF.O=C/C=C/C=O  106.0 ± 0.6  15.7 ± 0.6
CN(C)C(=O)/C=C/C(O)C(=O)O>>CN(C)C(=O)C/C=C\O.O=C=O  46.9 ± 0.8  -9.2 ± 0.8
CN(C)C(=O)/C=C/C(O)C(=O)O>>CN(C)C(=O)/C=C/C=O.O.[C-]#[O+]  58.5 ± 0.8  27.3 ± 0.8
CN(C)C(=O)/C=C/C(O)C(=O)O>>C=CC(=O)N(C)C.O=CC(=O)O  81.6 ± 2.2  23.3 ± 0.8
CN(C)C(=O)/C=C/C(O)C(=O)O>>CN(C)C(=O)/C=C/CO.O=C=O  83.4 ± 0.8  -2.9 ± 0.8
CN(C)C(=O)/C=C/C(O)C(=O)O>>C=NC.O=C/C=C/C(O)C(=O)O  95.0 ± 0.8  37.3 ± 0.8
NN/C(F)=C/S.O=CO>>N/N=C(\F)C(S)C(O)O  23.5 ± 0.6  -15.4 ± 0.6
NN/C(F)=C/S.O=CO>>NNC(F)(C=S)C(O)O  33.6 ± 0.6  -3.0 ± 0.6
NN/C(F)=C/S.O=CO>>OC(O)NN/C(F)=C/S  40.5 ± 0.6  -0.7 ± 0.6
NN/C(F)=C/S.O=CO>>NNC(F)(C=S)OCO  42.5 ± 0.6  5.8 ± 0.6
NN/C(F)=C/S.O=CO>>NN[C@H](F)[C@@H](S)OC=O  43.0 ± 0.6  -14.0 ± 0.6
CC(C)(C)C([SiH3])S>>CC(C)(C)C1[SiH2]S1.[H][H]  58.4 ± 0.5  14.1 ± 0.5
CC(C)(C)C([SiH3])S>>CC(C)(C)C[SiH2]S  61.4 ± 0.5  -26.3 ± 0.5
CC(C)(C)C([SiH3])S>>CC(C)(C)C=S.[SiH4]  75.2 ± 0.5  27.0 ± 0.5
CC(C)(C)C([SiH3])S>>CC(C)C.[SiH3]C=S  75.8 ± 0.6  26.2 ± 0.5
CC(C)(C)C([SiH3])S>>CC(C)(C)C=[SiH2].S  79.2 ± 0.5  38.1 ± 0.5
CC(C)(C)C([SiH3])S>>CC(C)(C)C([SiH3])=S.[H][H]  80.3 ± 0.5  33.3 ± 0.5
CC(C)(C)C([SiH3])S>>CC1(C)C[SiH2]C1S.[H][H]  82.1 ± 0.5  28.0 ± 0.5
CC(C)(C)C([SiH3])S>>CC(C)(C)C(=[SiH2])S.[H][H]  95.6 ± 0.5  53.3 ± 0.5
COC(F)O[SiH](C)C>>CO[SiH](C)C.O=CF  29.7 ± 0.6  10.1 ± 0.6
COC(F)O[SiH](C)C>>COC(=O)F.C[SiH2]C  67.4 ± 0.6  31.4 ± 0.6
COC(F)O[SiH](C)C>>C[Si]1(C)COC(F)O1.[H][H]  74.6 ± 0.6  12.6 ± 0.6
COC(F)O[SiH](C)C>>CO.C[Si-](C)/[O+]=C/F  75.9 ± 0.6  84.1 ± 0.6
COC(F)O[SiH](C)C>>CF.C[SiH](C)OC=O  78.0 ± 0.6  3.2 ± 0.6
COC(F)O[SiH](C)C>>COC1(F)O[Si]1(C)C.[H][H]  91.8 ± 0.7  51.1 ± 0.6
CS/C=C(/N)Br.CS[C@@]12C[C@@H]1C2>>CSC1C[C-]([S+](C)/C=C(/N)Br)C1  58.9 ± 0.8  14.4 ± 0.8